Calculated barriers (gas phase, electronic energies; closed-shell steps only; machine-learned potential)

C[C@H](C#N)[N:1]1[O:2][C@@H:3]1[CH3:4] → CC(C#N)[N:1]([CH:3]=[O:2])[CH3:4] (rearrangement): broken N1–O2, C3–C4; formed N1–C4; barrier 41.8 ± 2.1 kcal/mol

C[C@@H](C#N)[N:1]1[O:2][C@H:3]1C → CC(C#N)[NH:1][C:3](C)=[O:2] (rearrangement): broken N1–O2, C3–H4; formed N1–H4; barrier 42.1 ± 2.1 kcal/mol

C[C@H]1[N:2]([C@@H:1](C)C#N)[O:3]1 → CC(/[N:2]=[C:1](\C)C#N)[OH:3] (rearrangement): broken C1–H4, N2–O3; formed O3–H4; barrier 51.9 ± 0.6 kcal/mol

C[C@H:1]([C:2]#N)[N:3]1[O:4][C@@H:5]1C → C/[CH:1]=[N:3]/[C:2]#N.C[CH:5]=[O:4] (loss of acetaldehyde): broken C1–C2, N3–O4, N3–C5; formed C2–N3; barrier 60.2 ± 0.7 kcal/mol

C[C@H](C#N)N1[O:1][C@@H:2]1[CH3:3] → CC(C#N)N([OH:1])[CH:2]=[CH2:3] (rearrangement): broken O1–C2, C3–H4; formed O1–H4; barrier 66.5 ± 0.6 kcal/mol

COC1SCC(=[C:2]=O)/C1=C\[CH3:1] → COC1SCC([CH:2]=O)=C1C=[CH2:1] ([1,5] hydrogen shift): broken C1–H3; formed C2–H3; barrier 29.5 ± 0.8 kcal/mol

COC1SCC(=[C:2]=O)/C1=[CH:1]\C → CO[C@@H]1SCC2=C1[C@@H:1](C)[C:2]2=O (ring closure (ring of 4)): formed C1–C2; barrier 37.0 ± 0.8 kcal/mol

C/C=C1\C(=[C:1]=O)[CH2:2][S:3][CH:4]1[O:5]C → C/C=C(\C([C:1](=O)[O:5]C)=[CH2:2])[CH:4]=[S:3] (rearrangement): broken C2–S3, C4–O5; formed C1–O5; barrier 47.7 ± 0.8 kcal/mol

COC1SCC(=[C:3]=O)/C1=[CH:2]\[CH3:1] → COC1SCC2=C1[CH2:2][CH2:1][C:3]2=O (rearrangement): broken C1–H4; formed C1–C3, C2–H4; barrier 69.6 ± 0.8 kcal/mol

F[C:1]12CCC[C:2](=C[O:3]1)C2 → F[C@:1]12CCC[C@@:2]1(C=[O:3])C2 ([1,3] shift of a group): broken C1–O3; formed C1–C2; barrier 31.8 ± 0.6 kcal/mol

C[Si@@H:1]1[C@]2([NH2:3])OCOC(=[N:2]1)C2=O → C[Si-:1]1C2(OCOC(=[NH:2])C2=O)[NH2+:3]1 (rearrangement): broken Si1–N2, Si1–H4; formed Si1–N3, N2–H4; barrier 63.4 ± 0.8 kcal/mol